Isomers, calculated energies in kJ/mol (gas phase, no zero-point energy; best shapes found; ±3 kJ/mol)

FCC1=CC2=CCC2CO1  0
C=CCCC#CC(=O)CF  42
FCC1=C=C2CCC2CO1  166

NC1=C(/C(N)=N\O)CCC1  0
N=C1CCCC1/C(N)=N\O  5
N=C1CCC/C1=C(\N)NO  28
N=C1CCCC1C(=N)NO  29
N/C(N=O)=C1\CCCC1N  90